Isomers, calculated energies in kcal/mol (gas phase, electronic energies; best shapes found; ±0.6 kcal/mol)

| isomer | energy |
|---|---|
| CCOP(=O)(OC)OC | 0 |
| COP1(O)(OC)CCO1 | 36 |
| COP1(O)(OC)OC1C | 48 |

| isomer | energy |
|---|---|
| C/N=C1\SCC1(O)F | 0 |
| C=C(F)C(=S)N(C)O | 37 |
| C/[N+]([O-])=C1\SC1(C)F | 60 |

| isomer | energy |
|---|---|
| C[C@]1(F)SCC[C@@H]1C=O | 0 |
| CC1(F)SCC=C1CO | 9 |
| C[C@]12OC[C@@]1(F)CCS2 | 14 |
| C[C@]1(F)SCC[C@@]12CO2 | 20 |
| C[C@]1(F)S[C@H]2C[C@]21CO | 34 |
| C=C[C@]1([C@@](C)(F)S)CO1 | 40 |
| C=C(F)C1(CCS)CO1 | 42 |

| isomer | energy |
|---|---|
| C[C@H]1ONC[C@@H]1S | 0 |
| CNOC(C)C=S | 17 |
| CC1O[NH+](C)C1[S-] | 33 |

| isomer | energy |
|---|---|
| CCS(=O)SC(C)=O | 0 |
| CC(=O)SCS(C)=O | 4 |
| C=C(O)SCS(C)=O | 20 |
| CC(=O)S[CH-][S+](C)O | 24 |
| [CH2-][S+]1CSC(C)(O)O1 | 34 |
| [CH2-][S+](O)CSC(C)=O | 34 |
| [CH2-][S+](C)OSC(C)=O | 38 |

| isomer | energy |
|---|---|
| BC(=C)C(=N)S | 0 |
| BC1=C(S)NC1 | 10 |
| BC1CN=C1S | 13 |
| BC1=C([S-])[NH2+]C1 | 16 |